Calculated reactions (electronic energies, gas phase; closed-shell steps only; machine-learned potential, ±0.6 kcal/mol)

CC1(CCl)CC=NCC1

| product | barrier (kcal/mol) | kind |
|---|---|---|
| CC1(Cl)CCC=NCC1 | 71.9 |  |
| [C-]#[N+]CCC(C)(C)CCl | 87.7 |  |
| C=N/C=C\C(C)(C)CCl | 108.9 |  |